[4+2] cycloaddition, calculated (electronic energies, gas phase; relative to separate molecules; from a machine-learned potential)

reaction energy in kJ/mol
C#CC(=C)C.C#N → CC1=C=CC=NC1: 7 ± 2
C=CC=C.c1ccoc1 → C=C[C@@H]1C[C@H]2C=C[C@@H]1O2: -40 ± 2
C/C=C\c1ccncc1.C=CC=C → C[C@@H]1CC=CC[C@@H]1c1ccncc1: -176 ± 4
BC=C=CC=C.Fc1ccsc1 → B/C=C1\C=CC[C@@H]2C(F)=CS[C@H]12: -158 ± 4
C=C/C=C/c1ccncc1.C=P → C=C/C=C/C12C=CN(C=C1)PC2: 29 ± 4
C=C(C)Oc1ccccc1.C=P → C=C(C)OC1=C[C@@H]2C=C[C@H]1CP2: -24 ± 4